Calculated reactions, lowest barriers found (gas phase, electronic energies; reactants and products apart; ±0.5 kcal/mol)

reaction, barrier, reaction energy (kcal/mol)
CC(C)(N)CC=O >> C=CO.CC(C)=N  39.3  25.3
CC(C)(N)CC=O >> CC1(C)CC(O)N1  50.2  10.8
CC(C)(N)CC=O >> C=C(C)N.C=CO  51.0  29.1
CC(C)(N)CC=O >> CC(C)=CC=O.N  58.1  13.2
CC(C)(N)CC=O >> CC(C)(N)/C=C/O  69.4  9.7
CC(C)(N)CC=O >> C=C(C)CC=O.N  74.5  17.6
CC(C)(N)CC=O >> CC(C)(N)C=C=O.[H][H]  82.3  35.7
CN/N=C/CS.SC1=C(OCl)C1 >> C/N=N/[C@H](CS)[C@]1(OCl)C[C@H]1S  11.8  -48.5
CN/N=C/CS.SC1=C(OCl)C1 >> C/N=N/[C@H](CS)[C@@]1(OCl)C[C@@H]1S  13.9  -49.3